[R]C1=CC(=O)OC1=O with formic acid (addition): computed barriers against R (gas phase, no zero-point energy; relative to separate molecules; lowest routes found)

R = trifluoromethyl: O=C1C=C(C(F)(F)F)C(=O)O1.O=CO → O=COC1(C(F)(F)F)CC(=O)OC1=O

R,barrier / kJ/mol,reaction energy / kJ/mol
methylthio,142 ± 4,-35 ± 4
methyl,147 ± 2,-39 ± 2
ethyl,145 ± 2,-40 ± 2
tert-butyl,151 ± 3,-35 ± 2
mercapto,156 ± 3,-21 ± 3
fluoromethyl,145 ± 4,-42 ± 4
trifluoromethyl,147 ± 4,-48 ± 4
dimethylphosphino,154 ± 4,-34 ± 4